Lowest calculated barriers found (electronic energies, gas phase; products apart; closed-shell steps only; machine-learned potential)

Reactant: COC[C@H]1N[C@@H]1O
Product: COC[CH-]/[NH+]=C\O
Barrier: 53 ± 1 kcal/mol
Reaction energy: 20 ± 1 kcal/mol

Reactant: COC[C@H]1N[C@@H]1O
Product: COCC/N=C/O
Barrier: 63 ± 1 kcal/mol
Reaction energy: -20 ± 1 kcal/mol

* * *

Reactant: NC(=O)[C@H]1N[C@H]1c1ccc(Cl)cc1
Product: N/C(O)=C/N=C/c1ccc(Cl)cc1
Barrier: 54 ± 1 kcal/mol
Reaction energy: 2 ± 1 kcal/mol

* * *

Reactant: COC(=O)[C@H]1N[C@@H]1[N+](=O)[O-]
Product: COC(=O)C1C=N1.O=NO
Barrier: 42 ± 1 kcal/mol
Reaction energy: 25 ± 1 kcal/mol

Reactant: COC(=O)[C@H]1N[C@@H]1[N+](=O)[O-]
Product: COC(=O)/C=[NH+]\C=[N+]([O-])[O-]
Barrier: 42 ± 1 kcal/mol
Reaction energy: 19 ± 1 kcal/mol

Reactant: COC(=O)[C@H]1N[C@@H]1[N+](=O)[O-]
Product: COC(=O)C(C=N)ON=O
Barrier: 60 ± 1 kcal/mol
Reaction energy: -8 ± 1 kcal/mol

Reactant: COC(=O)[C@H]1N[C@@H]1[N+](=O)[O-]
Product: COC(=O)C1N/C1=[N+](\[O-])O
Barrier: 64 ± 1 kcal/mol
Reaction energy: 32 ± 1 kcal/mol

Reactant: COC(=O)[C@H]1N[C@@H]1[N+](=O)[O-]
Product: COC(=O)[C@H]1N[C@@H]1ON=O
Barrier: 68 ± 1 kcal/mol
Reaction energy: 0 ± 1 kcal/mol

* * *

Reactant: c1ccc([C@H]2N[C@@H]2[C@H]2CO2)cc1
Product: OC/C=C1\NC1c1ccccc1
Barrier: 73 ± 1 kcal/mol
Reaction energy: -3 ± 1 kcal/mol

* * *

Reactant: CC(=O)N[C@H]1N[C@@H]1c1ccc(F)cc1
Product: C/C([O-])=N/[C@H]1[NH2+][C@@H]1c1ccc(F)cc1
Barrier: 49 ± 1 kcal/mol
Reaction energy: 32 ± 1 kcal/mol

Reactant: CC(=O)N[C@H]1N[C@@H]1c1ccc(F)cc1
Product: CC(N)=O.Fc1ccc(C2C=N2)cc1
Barrier: 77 ± 1 kcal/mol
Reaction energy: 28 ± 1 kcal/mol

Reactant: CC(=O)N[C@H]1N[C@@H]1c1ccc(F)cc1
Product: CC(=O)/N=C\C(N)c1ccc(F)cc1
Barrier: 85 ± 1 kcal/mol
Reaction energy: -3 ± 1 kcal/mol

Reactant: CC(=O)N[C@H]1N[C@@H]1c1ccc(F)cc1
Product: C.O=C=N[C@H]1N[C@@H]1c1ccc(F)cc1
Barrier: 88 ± 1 kcal/mol
Reaction energy: 16 ± 1 kcal/mol

* * *

Reactant: CC#C[C@H]1N[C@H]1C
Product: C=CNC=C=CC
Barrier: 47 ± 1 kcal/mol
Reaction energy: -5 ± 1 kcal/mol

Reactant: CC#C[C@H]1N[C@H]1C
Product: CC#CC/N=C/C
Barrier: 71 ± 1 kcal/mol
Reaction energy: -9 ± 1 kcal/mol

* * *

Reactant: COc1ccc([C@H]2N[C@H]2CN)cc1
Product: COc1ccc(C/N=C/CN)cc1
Barrier: 73 ± 1 kcal/mol
Reaction energy: -8 ± 1 kcal/mol

Reactant: COc1ccc([C@H]2N[C@H]2CN)cc1
Product: COC1=CC=C2[C@@H](C1)[C@@H](N)[C@@H]1N[C@H]21
Barrier: 96 ± 2 kcal/mol
Reaction energy: 14 ± 1 kcal/mol

* * *

Reactant: COc1ccc([C@H]2N[C@@H]2C(F)(F)F)cc1
Product: COc1ccc(C(=N)CC(F)(F)F)cc1
Barrier: 67 ± 2 kcal/mol
Reaction energy: -19 ± 1 kcal/mol

Reactant: COc1ccc([C@H]2N[C@@H]2C(F)(F)F)cc1
Product: COC1=CC/C(=C\C(=N)C(F)(F)F)C=C1
Barrier: 74 ± 1 kcal/mol
Reaction energy: 12 ± 1 kcal/mol